Isomers, calculated energies in kJ/mol (electronic energies, gas phase; best shapes found; machine-learned potential, ±2 kJ/mol)

| isomer | energy |
|---|---|
| O=C/C(O)=C\C(F)Br | 0 |
| O=C(/C=C(/F)Br)CO | 21 |
| O=C1CO[C@H]1[C@H](F)Br | 64 |
| O/C=C(O)\C=C(\F)Br | 78 |
| OCC1=CC(F)(Br)O1 | 115 |
| OCC(O)=C=C(F)Br | 135 |